Isomers, calculated energies in kJ/mol (electronic energies, gas phase; best shapes found; ±2 kJ/mol)

| isomer | energy |
|---|---|
| N=C=C(N)CC=O | 0 |
| N[C@]12[C]N[C@H](C1)O2 | 157 |
| NC12C[CH-][NH+]=C1O2 | 188 |

| isomer | energy |
|---|---|
| CNc1cc(F)c(C)c(=S)o1 | 0 |
| CNC(=O)C1C(=S)C(C)=C1F | 55 |
| CNC(=O)/C=C(\F)C(C)=C=S | 61 |

| isomer | energy |
|---|---|
| Cc1cc[nH]c1S | 0 |
| CC1=CC=NC1S | 65 |
| C[C@]12C=CN[C@H]1S2 | 76 |
| CC1=CC=[NH+]C1[S-] | 127 |

| isomer | energy |
|---|---|
| CC1N/C(=N/O)N=CO1 | 0 |
| C/C=N/C(N=O)NC=O | 80 |
| C[C@H]1N[C@@H](N=O)N=CO1 | 91 |
| C/C=[NH+]\C(N=O)/N=C\[O-] | 217 |